Isomers by computed energy, kcal/mol (gas phase, no zero-point energy; best shapes found; machine-learned potential)

CC[C@H](C)C(=O)[C@](C)(N)Cl < CC[C@H](C)C(=O)[C@@](C)(N)Cl < CC/C(C)=C(\O)C(C)(N)Cl
0.0, 0.2 ± 0.7, 9.5 ± 0.7

---

C=CC(C=C)=CCC < C=CC(=C=CC)CC < C/C=C1\C(=C\C)C1C < C=CC1=C(CC)C1C < C/C=C1C(C)=C\1CC < CC/C=C1C=C\1CC
0.0, 8.3 ± 0.3, 21.9 ± 0.3, 24.4 ± 0.3, 27.5 ± 0.3, 32.9 ± 0.3